Partners for CBr: lowest calculated barriers found (electronic energies, gas phase; reactants and products apart; closed-shell steps only)

- hydrogen cyanide → C/N=C\Br (barrier 305 ± 2 kJ/mol, reaction energy -26 ± 1 kJ/mol)
- acetic acid → Br.COC(C)=O (barrier 261 ± 2 kJ/mol, reaction energy 27 ± 2 kJ/mol)
- methanol → Br.COC (barrier 213 ± 1 kJ/mol, reaction energy 24 ± 1 kJ/mol)
- cyclopentadiene → Br.CC1C=CC=C1 (barrier 167 ± 2 kJ/mol, reaction energy -17 ± 2 kJ/mol)
- formonitrile oxide → O/N=C\CBr (barrier 206 ± 2 kJ/mol, reaction energy -134 ± 1 kJ/mol)
- nitrone → CN(O)CCBr (barrier 180 ± 2 kJ/mol, reaction energy -89 ± 2 kJ/mol)
- hydrogen peroxide → Br.COO (barrier 235 ± 1 kJ/mol, reaction energy 15 ± 1 kJ/mol)
- vinyl alcohol → Br.C=COC (barrier 238 ± 2 kJ/mol, reaction energy 24 ± 2 kJ/mol)
- phosphaethene → C=[PH](C)Br (barrier 151 ± 2 kJ/mol, reaction energy -87 ± 1 kJ/mol)
- hydroxyborane → OBCBr.[H][H] (barrier 182 ± 1 kJ/mol, reaction energy 8 ± 1 kJ/mol)